Loss of hydrogen bromide, calculated (electronic energies, gas phase; closed-shell steps only; from a machine-learned potential)

barrier in kJ/mol
- CCC(OC)(OC)C(C)Br → Br.C=CC(CC)(OC)OC: 237 ± 3
- COC(=N)CBr → Br.COC1=NC1: 308 ± 2
- CCC(CC)(CN)CCBr → Br.C=CC(CC)(CC)CN: 223 ± 3
- S[C@H]1C[C@@H](Br)CN1 → Br.SC1C=CCN1: 232 ± 2
- OC(S)Br → Br.OC=S: 120 ± 1
- CCC(CC)(CN)CCBr → Br.CCC1(CN)CCCC1: 279 ± 3
- NC1(C(=O)Br)CN1 → Br.N=C1CNC1=O: 160 ± 2
- C/C=C1\C[C@H](Br)S[C@H]1C → Br.C/C=C1\C=CSC1C: 160 ± 3
- CCC([SiH3])/C=C/Br → Br.C#CC([SiH3])CC: 295 ± 2
- C/C=C/C(N)(O)Br → Br.C/C=C/C(N)=O: 16 ± 2
- C[C@H](C#CN)[C@@](F)(Br)CN → Br.CC(C#CN)/C(F)=C\N: 213 ± 3
- C[C@H](C#CN)[C@@](F)(Br)CN → Br.CC(C#CN)/C(F)=C/N: 212 ± 3